Easiest reactions found, calculated (gas phase, no zero-point energy; relative to separate molecules; products apart, ions in contact; closed-shell steps only; from a machine-learned potential)

Reactant: CO[C@]1(P)C=C(C)[C@H]1N
Product: CO/C(P)=C/C(C)=C/N
Reaction energy: -0.50 ± 0.03 eV
Barrier: 0.75 ± 0.03 eV

Reactant: CO[C@]1(P)C=C(C)[C@H]1N
Product: C=O.C[C@@H]1C=C(P)[C@@H]1N
Reaction energy: 0.55 ± 0.03 eV
Barrier: 2.20 ± 0.03 eV

Reactant: CO[C@]1(P)C=C(C)[C@H]1N
Product: CC1=C(N)C(P)=C1.CO
Reaction energy: 1.92 ± 0.03 eV
Barrier: 3.36 ± 0.03 eV

---

Reactant: CCC1(CC)OCNC1C
Product: C=NC(C)C(O)(CC)CC
Reaction energy: 0.38 ± 0.03 eV
Barrier: 2.65 ± 0.03 eV

Reactant: CCC1(CC)OCNC1C
Product: CCC(CC)=C(C)NCO
Reaction energy: 0.38 ± 0.03 eV
Barrier: 3.56 ± 0.03 eV

Reactant: CCC1(CC)OCNC1C
Product: CCC(CC)C(C)NC=O
Reaction energy: -0.62 ± 0.03 eV
Barrier: 3.91 ± 0.09 eV

Reactant: CCC1(CC)OCNC1C
Product: C/C=N/COC(CC)CC
Reaction energy: 0.62 ± 0.03 eV
Barrier: 4.44 ± 0.03 eV

---

Reactant: C=C=C/N=C(\C=O)[SiH](C)CC
Product: C=C1C=N[C@]1(C=O)[Si@@H](C)CC
Reaction energy: -0.52 ± 0.03 eV
Barrier: 0.86 ± 0.03 eV

Reactant: C=C=C/N=C(\C=O)[SiH](C)CC
Product: C=C1C=N[C@]2([Si@H](C)CC)O[C@H]12
Reaction energy: -0.71 ± 0.03 eV
Barrier: 1.10 ± 0.09 eV

Reactant: C=C=C/N=C(\C=O)[SiH](C)CC
Product: C=C1C=N[C@H]([Si@@H](C)CC)C1=O
Reaction energy: -1.95 ± 0.03 eV
Barrier: 1.18 ± 0.09 eV

---

Reactant: CSCCC=O.N=NC1=CCN1
Product: CSCCCOC1CN=C1N=N
Reaction energy: -0.36 ± 0.04 eV
Barrier: 1.97 ± 0.04 eV

Reactant: CSCCC=O.N=NC1=CCN1
Product: C=[S+]CCC=O.N[N-]C1=CCN1
Reaction energy: 1.67 ± 0.09 eV
Barrier: 2.15 ± 0.09 eV

---

Reactant: NC12O[S+]1[C-]2Cl.O=C(F)C1CC1
Product: N=C1OS[C@]1(Cl)[C@](O)(F)C1CC1
Reaction energy: -0.55 ± 0.04 eV
Barrier: 0.79 ± 0.04 eV

Reactant: NC12O[S+]1[C-]2Cl.O=C(F)C1CC1
Product: F.O=C(NC12O[S+]1[C-]2Cl)C1CC1
Reaction energy: -0.18 ± 0.04 eV
Barrier: 1.38 ± 0.04 eV

Reactant: NC12O[S+]1[C-]2Cl.O=C(F)C1CC1
Product: OC(F)(NC12O[S+]1[C-]2Cl)C1CC1
Reaction energy: -0.16 ± 0.04 eV
Barrier: 1.72 ± 0.04 eV

---

Reactant: C=C1C(C)P1C.CC(=O)C(C)S
Product: CC1=C(C[C@](C)(O)[C@@H](C)S)P1C
Reaction energy: -0.46 ± 0.04 eV
Barrier: 1.56 ± 0.04 eV

Reactant: C=C1C(C)P1C.CC(=O)C(C)S
Product: CC(=O)[C@H](C)S[C@@]1(C)[C@H](C)P1C
Reaction energy: -1.45 ± 0.04 eV
Barrier: 1.84 ± 0.04 eV

Reactant: C=C1C(C)P1C.CC(=O)C(C)S
Product: CC1=C(CO[C@H](C)[C@@H](C)S)P1C
Reaction energy: 0.10 ± 0.04 eV
Barrier: 2.51 ± 0.04 eV